Lowest calculated barriers found (gas phase, electronic energies; reactants and products apart; closed-shell steps only; machine-learned potential)

Reactions of CC1=CC(C=S)=C(C)OC1

| product | reaction energy (kcal/mol) | barrier (kcal/mol) |
|---|---|---|
| C=C1OCC(C)=C/C1=C/S | 10.2 ± 0.7 | 27.4 ± 0.7 |
| C=C(C)/C=C(/C=S)C(C)=O | 8.7 ± 0.7 | 28.0 ± 0.7 |
| CC1=COC(C)C(C=S)=C1 | 0.8 ± 0.7 | 52.5 ± 0.7 |
| CC1=CO[C@@]2(C)[C@H](C=S)[C@@H]12 | 17.4 ± 0.7 | 61.7 ± 0.7 |
| CC1=CC(=C=S)C(C)OC1 | 11.2 ± 0.7 | 67.8 ± 0.7 |
| C=C1C=C(C=S)C(C)OC1 | 9.3 ± 0.7 | 74.4 ± 0.7 |

---

Reactions of C#CCNC.C#CPCOC

| product | reaction energy (kcal/mol) | barrier (kcal/mol) |
|---|---|---|
| CNC/C=C/C=C=PCOC | -44.2 ± 0.8 | 28.8 ± 0.8 |

---

Reactions of C[C@@H]1CN2C(=O)[C@H]12

| product | reaction energy (kcal/mol) | barrier (kcal/mol) |
|---|---|---|
| CC1C=NC1.[C-]#[O+] | -16.8 ± 0.5 | 31.6 ± 0.5 |

---

Reactions of NOCC1OC(=S)S1

| product | reaction energy (kcal/mol) | barrier (kcal/mol) |
|---|---|---|
| NOCC=S.O=C=S | -10.1 ± 0.6 | 35.0 ± 0.6 |
| NOCC=O.S=C=S | -4.8 ± 0.6 | 42.0 ± 0.6 |

---

Reactions of C1=NO[C@@H]2CCO[C@H]12

| product | reaction energy (kcal/mol) | barrier (kcal/mol) |
|---|---|---|
| O=CCC1C=CNO1 | 16.4 ± 0.6 | 66.5 ± 0.6 |
| N=C=COCCC=O | 10.6 ± 0.6 | 74.8 ± 0.6 |
| O/N=C\C1C=CCO1 | 14.8 ± 0.6 | 75.2 ± 0.6 |
| [C]1NO[C@@H]2CCO[C@H]12 | 36.6 ± 0.6 | 76.0 ± 0.6 |
| O=NCC1C=CCO1 | 30.0 ± 0.6 | 78.2 ± 2.1 |
| O=N/C=C1\CCCO1 | 15.9 ± 0.6 | 78.9 ± 0.6 |
| [C-]#[N+]OC1CCOC1 | 44.4 ± 0.6 | 82.5 ± 0.6 |
| O=NCC1=CCCO1 | 26.4 ± 0.6 | 83.8 ± 0.6 |

---

Reactions of C/N=N\CNC.C=NC(=S)C#N

| product | reaction energy (kcal/mol) | barrier (kcal/mol) |
|---|---|---|
| C/N=[N+](/C/N=C(\[S-])C#N)CNC | -13.0 ± 0.8 | -0.2 ± 0.8 |

---

Reactions of BOCC(C)(C)OC#CCN

| product | reaction energy (kcal/mol) | barrier (kcal/mol) |
|---|---|---|
| BOCC(=C)C.NCC=C=O | -9.2 ± 0.8 | 33.0 ± 0.8 |
| BOC=C(C)C.NCC=C=O | -11.8 ± 0.8 | 34.1 ± 0.8 |
| BOCC(C)(C)O/C=C1\CN1 | 4.9 ± 0.8 | 83.2 ± 0.8 |

---

Reactions of CCC[SiH2]OCC

| product | reaction energy (kcal/mol) | barrier (kcal/mol) |
|---|---|---|
| C=C.CCC[SiH2]O | 15.9 ± 0.5 | 69.5 ± 0.5 |
| CC=O.CCC[SiH3] | 42.7 ± 0.5 | 76.3 ± 0.5 |
| CCC[Si@@H]1O[C@H]1C.[H][H] | 46.2 ± 0.5 | 87.5 ± 0.5 |